Computed reactions, easiest found (gas phase, no zero-point energy; products apart; closed-shell steps only; machine-learned potential, ±0.7 kcal/mol)

reaction, barrier, reaction energy (kcal/mol)
C=C(C)NC(=O)NC(=O)O>>C=C(C)N=C=O.N=C(O)O,41.6,40.6
C=C(C)NC(=O)NC(=O)O>>C=C(C)N/C(O)=N\C(=O)O,42.5,14.8
C=C(C)NC(=O)NC(=O)O>>C=C(C)[NH2+]C(=O)/N=C(\[O-])O,58.5,31.5
C=C(C)NC(=O)NC(=O)O>>C=C(C)N=C=O.NC(=O)O,62.1,22.1
C=C(C)NC(=O)NC(=O)O>>C=C(C)NC(=O)N=C=O.O,63.9,26.8
C=C(C)NC(=O)NC(=O)O>>CC(C)=N.O=C=NC(=O)O,66.1,28.8
C=C(C)NC(=O)NC(=O)O>>C#CC.N=C(O)NC(=O)O,82.6,50.4
O=C(NC1CO1)N[N+](=O)[O-]>>N=[N+]([O-])O.O=C=NC1CO1,33.9,27.8
O=C(NC1CO1)N[N+](=O)[O-]>>O=C(/N=[N+](\[O-])O)NC1CO1,43.1,14.3
O=C(NC1CO1)N[N+](=O)[O-]>>N=[N+]([O-])OC(=O)NC1CO1,45.6,14.1
O=C(NC1CO1)N[N+](=O)[O-]>>N=C(NC1CO1)O[N+](=O)[O-],53.7,36.1
O=C(NC1CO1)N[N+](=O)[O-]>>N=C=O.N=[N+]([O-])OCC=O,70.3,12.2
O=C(NC1CO1)N[N+](=O)[O-]>>O=C1NC2CO[N+]([O-])(N1)O2,87.4,22.1
CC(=O)NNC(=O)Nc1ccc(C(F)(F)F)cc1>>CC(=O)N[NH2+]/C([O-])=N/c1ccc(C(F)(F)F)cc1,46.0,23.2
CC(=O)NNC(=O)Nc1ccc(C(F)(F)F)cc1>>CC(=O)N/N=C(\[O-])[NH2+]c1ccc(C(F)(F)F)cc1,51.9,33.6